Computed reactions, easiest found (gas phase, no zero-point energy; products apart, ions in contact)

Start: C=C(C)/C=C/C(Cl)OC

| product | barrier (kcal/mol) | reaction energy (kcal/mol) | kind |
|---|---|---|---|
| CO[C@@H](Cl)[C@@H]1C=C(C)C1 | 45.5 ± 0.6 | 8.6 ± 0.6 | ring closure (ring of 4) |
| C=C(C)C=C=COC.Cl | 50.0 ± 0.7 | 31.9 ± 0.6 | loss of hydrogen chloride |
| C=C(C)C/C=C/Cl.C=O | 56.0 ± 0.6 | 18.5 ± 0.6 | loss of formaldehyde |
| C=C(C)C/C=C\Cl.C=O | 58.1 ± 0.6 | 17.6 ± 0.6 | loss of formaldehyde |
| C=C(C)C=C=CCl.CO | 83.8 ± 0.6 | 34.1 ± 0.6 | loss of methanol |

Start: CC(C)(C)N(C#[O+])CCF

| product | barrier (kcal/mol) | reaction energy (kcal/mol) | kind |
|---|---|---|---|
| C=CF.CC(C)(C)N=C=[OH+] | 55.0 ± 0.7 | 26.6 ± 0.7 |  |
| C=CF.CC(C)(C)NC#[O+] | 58.3 ± 0.7 | 14.0 ± 0.7 |  |
| CC(C)(C)[N+]1=C(O)C(F)C1 | 80.3 ± 0.7 | -2.4 ± 0.7 |  |
| CC(C)(C)[NH+]1CC(F)C1=O | 87.8 ± 2.1 | 5.7 ± 0.7 |  |